Calculated reactions, lowest barriers found (gas phase, no zero-point energy; reactants and products apart; closed-shell steps only)

reaction, barrier, reaction energy (kJ/mol)
C[C@@H]1C(=S)[C@@H]1CCCS >> C/C=C(/C=S)CCCS  243 ± 3  -79 ± 3
C[C@@H]1C(=S)[C@@H]1CCCS >> C/C(C=S)=C\CCCS  253 ± 3  -82 ± 3
C[C@@H]1C(=S)[C@@H]1CCCS >> CCC(=C=S)CCCS  269 ± 9  -56 ± 3
C[C@@H]1C(=S)[C@@H]1CCCS >> C=CC[C@H]1C(=S)[C@H]1C.S  314 ± 3  92 ± 3
CC(C)(N)/N=C(\O)CNCCl >> C=NC/C(O)=N/C(C)(C)N.Cl  99 ± 3  87 ± 3
CC(C)(N)/N=C(\O)CNCCl >> CC(C)=NC(=O)CNCCl.N  100 ± 3  72 ± 3
CC(C)(N)/N=C(\O)CNCCl >> CC(C)(N)N/C(O)=C/NCCl  297 ± 3  51 ± 3
CC(C)(N)/N=C(\O)CNCCl >> CC(C)(N)N=C=O.CNCCl  429 ± 3  34 ± 3
CS[C@@H]1C2=NSC[C@@H]21 >> C/[S+]=C/C1=CCS[N-]1  26 ± 2  -15 ± 9
CS[C@@H]1C2=NSC[C@@H]21 >> [C-]#[N+]SC/C=C\SC  64 ± 2  -75 ± 2
CS[C@@H]1C2=NSC[C@@H]21 >> C/[S+]=C1\[C@H]2CS[N-][C@@H]12  251 ± 3  55 ± 9
C=C(C=N)C(C)(Br)SC >> C/C(Br)=C(/C)C=N.C=S  166 ± 3  94 ± 3
C=C(C=N)C(C)(Br)SC >> C/C(Br)=C(\C)C=N.C=S  192 ± 3  93 ± 3
C=C(C=N)C(C)(Br)SC >> C=C1[C@@H](N)CS[C@@]1(C)Br  359 ± 3  -65 ± 3
CC1CC(=C=O)C(F)=NO1 >> CC(=O)CC(=C=O)C(=N)F  241 ± 9  -160 ± 3
CC1CC(=C=O)C(F)=NO1 >> C=CCC(=C=O)/C(F)=N\O  283 ± 3  51 ± 3
CC1CC(=C=O)C(F)=NO1 >> C=CCC(=C=O)C(F)N=O  306 ± 3  144 ± 3
CC1CC(=C=O)C(F)=NO1 >> C/C=C/C(=C=O)/C(F)=N\O  324 ± 3  35 ± 3
CO/C(Br)=C(/Cl)C(C)=S >> COC1(Br)SC(C)=C1Cl  88 ± 3  -19 ± 3
CO/C(Br)=C(/Cl)C(C)=S >> CS/C(C)=C(/Cl)C(=O)Br  174 ± 3  -101 ± 3
CO/C(Br)=C(/Cl)C(C)=S >> C=C(S)/C(Cl)=C(/Br)OC  246 ± 3  18 ± 3
COC1([SiH3])CC1 >> CO[SiH2]C1CC1  255 ± 2  -175 ± 2
COC1([SiH3])CC1 >> CCC(=[SiH2])OC  258 ± 9  31 ± 2
COC1([SiH3])CC1 >> CO.[SiH3]C1=CC1  327 ± 2  144 ± 2
C=C(CC)C(N)OC >> C=C(C=N)CC.CO  227 ± 2  54 ± 2
C=C(CC)C(N)OC >> CC[C@@]1(C)N[C@@H]1OC  303 ± 2  42 ± 2
C=C(CC)C(N)OC >> CO[C@@H](N)[C@@H]1C[C@@H]1C  343 ± 9  32 ± 2
C/C=N/C=N\N.NOCPN >> CC(N/C=N\N)NOCPN  163 ± 3  -59 ± 3
C/C=N/C=N\N.NOCPN >> C/C=N/C(NN)NOCPN  238 ± 3  -32 ± 3
FPC1CC1 >> CCC#[PH]F  266 ± 2  172 ± 2
FPC1CC1 >> C=CCPF  281 ± 2  -20 ± 1
FPC1CC1 >> CC/C=P/F  284 ± 1  -44 ± 1
FPC1CC1 >> C1[C@@H]2P[C@H]12.F  301 ± 2  178 ± 2
FPC1CC1 >> FCCC=P  308 ± 1  77 ± 1
FPC1CC1 >> F.P=C1CC1  312 ± 1  183 ± 1
CO[C@@](C)(N)[BH2-][O+]1CN(S)[C@@H]1C >> C/C=[O+]/[BH2-]C(C)(N)OC.C=NS  125 ± 4  2 ± 4
C=C1CC(C)CN=C1CC >> CCC1=C(C)CC(C)C=N1  259 ± 3  0 ± 3
C=C1CC(C)CN=C1CC >> C=C1CC(C)CN/C1=C\C  294 ± 3  26 ± 3
C=C1CC(C)CN=C1CC >> C=C1C[C@@H]2CN[C@@]1(CC)C2  313 ± 9  11 ± 3
C=C1CC(C)CN=C1CC >> C=CCC(=C)C(CC)N=C  335 ± 3  132 ± 3